Calculated reactions, lowest barriers found (electronic energies, gas phase; reactants and products apart; closed-shell steps only; machine-learned potential)

C=CNCF.C=NCC1NO1

| product | barrier (kcal/mol) | reaction energy (kcal/mol) | kind |
|---|---|---|---|
| FC/N=C/CCNCC1NO1 | 22.9 ± 0.8 | -21.9 ± 0.8 | addition |
| FCNCCC/N=C/C1NO1 | 29.7 ± 0.8 | -23.3 ± 0.8 | addition |
| C[C@H](C/N=C/[C@@H]1NO1)NCF | 34.2 ± 0.8 | -24.7 ± 0.8 | addition |
| C=CN(CF)CNCC1NO1 | 49.8 ± 0.8 | -19.1 ± 0.8 | addition |

---

CC1=C(C(=O)N=O)CCC1O

| product | barrier (kcal/mol) | reaction energy (kcal/mol) | kind |
|---|---|---|---|
| C[C@]12O[C@H]1CC[C@@H]2C(=O)N=O | 65.9 ± 2.1 | 10.4 ± 2.1 |  |
| CC1=CCC=C1C(=O)N=O.O | 69.0 ± 2.1 | 8.0 ± 2.1 | loss of water |
| CC/C(C(=O)N=O)=C(/C)C=O | 87.2 ± 2.1 | 11.7 ± 2.1 |  |
| C/C=C(/CCC=O)C(=O)N=O | 90.3 ± 2.1 | 12.0 ± 2.1 |  |

---

CC=C=C(OP)C1=CC1F

| product | barrier (kcal/mol) | reaction energy (kcal/mol) | kind |
|---|---|---|---|
| C/C=C\[C-]([O+]=P)C1=CC1F | 24.8 ± 0.7 | 1.8 ± 2.1 | [1,4] hydrogen shift |
| CC#C/C(OP)=C1\CC1F | 46.7 ± 0.8 | -7.0 ± 0.7 | [1,5] hydrogen shift |
| C=CC1=C(OP)[C@]12C[C@@H]2F | 54.3 ± 0.7 | 10.1 ± 0.7 |  |
| C/C=C\C(OP)=C1C=C/1F | 84.1 ± 0.8 | 5.3 ± 0.7 | [1,5] hydrogen shift |

---

C=C(F)C(CC)CCF

| product | barrier (kcal/mol) | reaction energy (kcal/mol) | kind |
|---|---|---|---|
| C/C(F)=C/CCF.C=C | 59.7 ± 0.6 | 24.0 ± 0.6 | loss of ethylene |
| C=CF.CC/C=C(/C)F | 60.7 ± 0.6 | 22.5 ± 0.6 |  |
| C#CC(CC)CCF.F | 75.6 ± 0.6 | 27.8 ± 0.6 | loss of hydrogen fluoride |
| C=C=C(CC)CCF.F | 75.9 ± 0.6 | 25.3 ± 0.6 | loss of hydrogen fluoride |
| CC[C@H]1[C@@H](CF)[C@]1(C)F | 83.6 ± 2.1 | 7.9 ± 0.6 |  |
| CC[C@H]1[C@H](CF)C[C@H]1F | 88.9 ± 2.1 | 3.1 ± 0.6 |  |
| CCC1CCCC1(F)F | 94.0 ± 0.6 | -25.2 ± 0.6 |  |

---

C=C(N)NO.[C-]#[N+]C(=O)SN

| product | barrier (kcal/mol) | reaction energy (kcal/mol) | kind |
|---|---|---|---|
| [CH]N(CC(=N)NO)C(=O)SN | 35.3 ± 0.8 | 2.7 ± 0.8 | addition |

---

C[C@H](F)[C@H](C)/N=C\N(C)O

| product | barrier (kcal/mol) | reaction energy (kcal/mol) | kind |
|---|---|---|---|
| C/C=N/CN(C)O.C=CF | 66.6 ± 0.7 | 28.4 ± 0.7 |  |

---

CNC(C)(N)C=S

| product | barrier (kcal/mol) | reaction energy (kcal/mol) | kind |
|---|---|---|---|
| CNC(=[NH2+])C(C)[S-] | 33.6 ± 0.5 | -5.1 ± 0.5 | [1,2] shift of a group |
| CN[C@]1(C)N[C@@H]1S | 40.8 ± 0.5 | 12.0 ± 0.5 |  |
| CN1[C@H](S)[C@]1(C)N | 52.0 ± 0.5 | 11.0 ± 0.5 |  |
| C=NC(C)(N)CS | 55.4 ± 0.5 | -5.5 ± 0.5 |  |
| C=S.CNC(C)=N | 56.3 ± 0.5 | 12.0 ± 0.5 |  |
| CC(=N)C=S.CN | 56.8 ± 0.5 | 13.9 ± 0.5 | loss of methylamine |

---

C=C[C@H](CN)[C@@H](C)COC

| product | barrier (kcal/mol) | reaction energy (kcal/mol) | kind |
|---|---|---|---|
| C/C=C/C(C)COC.C=N | 51.8 ± 0.7 | 18.5 ± 0.7 |  |
| C/C=C\C(C)COC.C=N | 56.4 ± 0.7 | 19.5 ± 0.7 |  |
| C/C=C\CN.C/C=C\OC | 63.7 ± 2.1 | 19.9 ± 0.7 |  |
| C=CC(CN)C(=C)C.CO | 74.0 ± 0.7 | 13.7 ± 0.7 | loss of methanol |
| COC[C@@H]1C[C@@H](C)[C@@H]1CN | 101.0 ± 0.7 | 0.1 ± 0.7 |  |
| CO[C@H]1CC[C@H](CN)[C@H]1C | 101.4 ± 0.8 | -19.8 ± 0.7 |  |
| C=CCC(C)COC.C=N | 101.8 ± 0.7 | 20.3 ± 0.7 |  |